Reactions found by calculation (electronic energies, gas phase; reactants and products apart; closed-shell steps only; machine-learned potential)

O=[C:1]1[CH2:2][CH2:3][CH:4]1C#CF → O=[C:1]=[CH:4]C#CF.[CH2:2]=[CH2:3] (retro-[2+2] cycloaddition): broken C1–C2, C3–C4; Ea = 199 ± 2 kJ/mol; reaction energy 114 ± 2 kJ/mol

O=[C:1]1[CH2:2][CH2:3][CH:4]1C#CF → FC#C[CH:4]=[CH2:3].O=[C:1]=[CH2:2] (retro-[2+2] cycloaddition): broken C1–C4, C2–C3; Ea = 229 ± 2 kJ/mol; reaction energy 95 ± 2 kJ/mol

O=[C:1]1[CH2:2]C[CH:3]1C#[C:4]F → O=[C:1]=[CH:2]C[CH:3]=C=[CH:4]F (rearrangement): broken C1–C3, C2–H5; formed C4–H5; Ea = 274 ± 2 kJ/mol; reaction energy -47 ± 2 kJ/mol

F[C:4]#C[CH:3]1CC[C:2]1=[O:1] → F[C:4]1=C=[C:3]2CC[CH:2]2[O:1]1 (rearrangement): broken C3–H5; formed O1–C4, C2–H5; Ea = 292 ± 2 kJ/mol; reaction energy 90 ± 2 kJ/mol

O=[C:1]1[CH2:2]C[CH:3]1C#CF → O=[CH:1][C@@H:2]1C[C@H:3]1C#CF (rearrangement): broken C1–C3, C2–H4; formed C1–H4, C2–C3; Ea = 336 ± 2 kJ/mol; reaction energy 21 ± 2 kJ/mol

FC#CC1C[CH2:2]C1=[O:1] → FC#CC1C[CH:2]=C1[OH:1] (rearrangement): broken C2–H3; formed O1–H3; Ea = 339 ± 2 kJ/mol; reaction energy 59 ± 2 kJ/mol

C/[CH:1]=C1\C[N:2]1[CH2:3][CH3:4] → C[CH2:1]C1=[N:2]C1.[CH2:3]=[CH2:4] (loss of ethylene): broken N2–C3, C4–H5; formed C1–H5; Ea = 224 ± 2 kJ/mol; reaction energy 71 ± 2 kJ/mol

CC[N:3]1C/[C:2]1=[CH:1]\C → CC[NH:3]C[C:2]#[C:1]C (rearrangement): broken C1–H4, C2–N3; formed N3–H4; Ea = 356 ± 2 kJ/mol; reaction energy -27 ± 2 kJ/mol

CC1(C)C(=S)[CH2:2]S[N:1]1C → CC1(C)C([S-])=[CH:2]S[NH+:1]1C (hydrogen shift): broken C2–H3; formed N1–H3; Ea = 198 ± 3 kJ/mol; reaction energy 93 ± 3 kJ/mol

CN1S[CH2:1]C(=[S:2])C1(C)C → CN1S[CH:1]=C([SH:2])C1(C)C ([1,3] hydrogen shift): broken C1–H3; formed S2–H3; Ea = 251 ± 3 kJ/mol; reaction energy 7 ± 3 kJ/mol

C[N:1]1SCC(=S)[C:2]1(C)[CH3:3] → C[NH:1]SCC(=S)[C:2](C)=[CH2:3] (rearrangement): broken N1–C2, C3–H4; formed N1–H4; Ea = 269 ± 3 kJ/mol; reaction energy 46 ± 3 kJ/mol

CC/C(=C(\[SiH3])[CH2:2][CH3:3])[CH3:1] → CCC(C([SiH3])=[CH2:2])=[CH2:1].[CH4:3] (loss of methane): broken C1–H4, C2–C3; formed C3–H4; Ea = 335 ± 2 kJ/mol; reaction energy 77 ± 2 kJ/mol

CC/C(=C(\C)[CH2:2][CH3:1])[SiH3:3] → CCC(C(C)=[CH2:2])=[SiH2:3].[CH4:1] (loss of methane): broken C1–C2, Si3–H4; formed C1–H4; Ea = 345 ± 9 kJ/mol; reaction energy 145 ± 2 kJ/mol

CC(C1CO1)=[S:2].O=C1N(O)C[NH:1]1 → C[C-](C1CO1)[SH+:2][N:1]1CN(O)C1=O (addition): broken N1–H3; formed N1–S2, H3–S2; Ea = 196 ± 4 kJ/mol; reaction energy 148 ± 4 kJ/mol

C=NC#C[O:4][C@@H:3](C)[C@@H:2](C)[BH2:1] → C/[CH:2]=[CH:3]\C.C=NC#C[O:4][BH2:1] (fragmentation): broken B1–C2, C3–O4; formed B1–O4; Ea = 53 ± 3 kJ/mol; reaction energy -50 ± 3 kJ/mol

B[C@H](C)[C@H:1]([CH3:2])[O:3]C#[C:4]N=C → BC(C)[CH:1]=[CH2:2].C=N[CH:4]=C=[O:3] (fragmentation): broken C1–O3, C2–H5; formed C4–H5; Ea = 127 ± 3 kJ/mol; reaction energy -47 ± 3 kJ/mol

B[C@H](C)[C@H:1]([CH3:2])[O:3]C#CN=C → BC(C)[CH:1]=[CH2:2].C=NC#C[OH:3] (fragmentation): broken C1–O3, C2–H4; formed O3–H4; Ea = 228 ± 3 kJ/mol; reaction energy 89 ± 3 kJ/mol